Computed reactant, transition state and product (gas phase, no zero-point energy; ±2 kJ/mol)

C=CCO/C=C/c1ccncc1 → C=CCC(C=O)c1ccncc1 ([3,3] sigmatropic shift)

Start (Å)
C 1.6 3.2 1.7
C 2.4 2.1 1.4
C 2.3 0.8 2.0
O 2.1 -0.2 1.1
C 0.8 -0.3 0.6
C 0.5 -1.1 -0.4
C -0.8 -1.2 -1.0
C -2.0 -0.7 -0.4
C -3.2 -0.9 -1.0
N -3.4 -1.5 -2.2
C -2.3 -2.0 -2.7
C -1.0 -1.9 -2.2
H 0.9 3.1 2.5
H 1.7 4.1 1.2
H 3.1 2.2 0.6
H 3.3 0.6 2.5
H 1.5 0.8 2.8
H 0.1 0.4 1.1
H 1.3 -1.7 -0.9
H -2.0 -0.2 0.6
H -4.1 -0.5 -0.5
H -2.4 -2.6 -3.7
H -0.2 -2.3 -2.7

Saddle point (Å), 122 kJ/mol above the start
C 1.2 1.5 0.4
C 2.4 1.3 0.9
C 2.5 0.7 2.2
O 1.9 -1.1 1.8
C 0.8 -1.0 1.3
C 0.6 -0.6 -0.1
C -0.8 -0.6 -0.7
C -1.9 -0.2 0.0
C -3.1 -0.1 -0.7
N -3.3 -0.5 -2.0
C -2.2 -0.8 -2.6
C -0.9 -0.9 -2.0
H 0.3 1.7 1.0
H 1.0 1.9 -0.6
H 3.3 1.3 0.3
H 3.5 0.5 2.6
H 1.7 0.9 2.9
H -0.1 -1.0 1.9
H 1.4 -0.7 -0.7
H -1.9 0.1 1.0
H -4.0 0.2 -0.1
H -2.3 -1.1 -3.7
H -0.1 -1.2 -2.6

Product (Å), -59 kJ/mol from the start
C 0.9 1.1 0.5
C 2.3 1.2 1.1
C 2.6 1.4 2.4
O 1.4 -2.3 1.0
C 0.7 -1.4 1.0
C 0.7 -0.3 -0.1
C -0.7 -0.4 -0.7
C -1.9 0.0 -0.1
C -3.1 -0.1 -0.8
N -3.2 -0.6 -2.0
C -2.1 -0.9 -2.6
C -0.8 -0.9 -2.0
H 0.2 1.3 1.3
H 0.8 1.8 -0.3
H 3.1 1.0 0.4
H 3.6 1.5 2.7
H 1.8 1.6 3.1
H -0.0 -1.2 1.9
H 1.4 -0.6 -0.8
H -1.8 0.4 0.9
H -4.0 0.2 -0.3
H -2.2 -1.3 -3.6
H 0.1 -1.2 -2.6

Changing bonds at start, saddle and product (Å; atoms numbered as listed): C3–O4 1.43, 1.93, 4.18; C1–C6 4.90, 2.29, 1.54


CSNC1=C(C)CC1 → C=S.CC1CCC1=N

Start (Å)
C -0.0 -2.7 -1.0
S -0.1 -1.4 -2.3
N -0.7 -0.1 -1.5
C 0.0 0.5 -0.5
C -0.2 1.0 0.7
C -1.5 1.2 1.6
C 1.2 1.4 1.0
C 1.5 0.7 -0.4
H -1.0 -3.0 -0.7
H 0.4 -3.6 -1.5
H 0.6 -2.4 -0.2
H -1.7 -0.2 -1.3
H -1.7 2.3 1.6
H -2.3 0.8 1.1
H -1.3 0.9 2.6
H 1.7 0.9 1.8
H 1.4 2.5 1.0
H 2.1 -0.2 -0.4
H 1.9 1.4 -1.2

Saddle point (Å), 163 kJ/mol above the start
C -0.3 -2.1 -0.3
S -0.5 -1.9 -1.9
N -0.7 0.4 -2.0
C 0.0 0.7 -0.9
C -0.1 0.5 0.5
C -1.4 0.6 1.4
C 1.3 0.8 0.8
C 1.5 0.9 -0.8
H -1.1 -2.5 0.3
H 0.7 -2.5 0.0
H -0.1 -0.9 0.2
H -1.7 0.3 -1.7
H -1.5 1.6 1.7
H -2.2 0.3 0.8
H -1.2 -0.0 2.3
H 1.9 0.1 1.3
H 1.4 1.8 1.2
H 2.1 0.0 -1.2
H 1.9 1.8 -1.2

Product (Å), 51 kJ/mol from the start
C -0.4 -3.2 -0.7
S -0.5 -2.4 -2.1
N -0.7 0.9 -1.8
C 0.1 0.7 -0.9
C -0.1 0.4 0.6
C -1.3 0.9 1.4
C 1.3 1.0 0.8
C 1.5 1.0 -0.7
H -1.2 -3.5 -0.1
H 0.6 -3.6 -0.3
H 0.0 -0.7 0.7
H -1.7 0.7 -1.6
H -1.4 2.0 1.2
H -2.2 0.4 1.0
H -1.2 0.7 2.4
H 2.0 0.5 1.5
H 1.2 2.1 1.2
H 2.1 0.1 -1.0
H 1.9 1.9 -1.2

Bond lengths, start to saddle to product (Å; atoms in order): C1–H11 1.09, 1.34, 2.94; S2–N3 1.69, 2.32, 3.35; C5–H11 3.64, 1.40, 1.09


N[C@H]1O[C@@H]2CN1[C@H]2O → N=CN1C[C@@H](O)[C@@H]1O

Start (Å)
N -0.2 -2.0 -1.1
C 0.3 -1.2 -0.0
O 1.4 -0.3 -0.4
C 0.9 1.0 0.0
C 0.2 0.6 1.4
N -0.7 -0.3 0.5
C -0.6 0.9 -0.5
O -1.4 1.9 -0.2
H 0.4 -2.8 -1.2
H -0.2 -1.4 -1.9
H 0.7 -1.8 0.8
H 1.5 1.8 -0.2
H 0.9 0.0 2.1
H -0.3 1.4 1.9
H -0.7 0.5 -1.5
H -2.3 1.6 -0.1

Saddle point (Å), 122 kJ/mol above the start
N -0.1 -1.9 -0.9
C -0.2 -1.5 0.3
O 1.6 0.1 -0.8
C 0.9 1.1 -0.2
C 0.5 0.6 1.3
N -0.6 -0.2 0.6
C -0.6 0.8 -0.6
O -1.5 1.8 -0.2
H 0.2 -2.9 -1.0
H 0.5 -1.2 -1.4
H -0.1 -2.1 1.2
H 1.2 2.1 -0.3
H 1.2 0.0 1.8
H 0.0 1.4 1.9
H -0.8 0.4 -1.5
H -2.4 1.6 -0.4

Product (Å), -68 kJ/mol from the start
N -1.6 -1.9 -0.3
C -0.9 -1.5 0.7
O 2.0 1.6 -0.8
C 0.8 1.3 -0.1
C 0.9 0.3 1.1
N -0.4 -0.2 0.6
C -0.2 0.5 -0.7
O -1.3 1.1 -1.3
H -2.0 -2.8 -0.1
H 2.3 0.8 -1.2
H -0.7 -2.0 1.6
H 0.4 2.3 0.2
H 1.7 -0.4 0.9
H 0.9 0.7 2.1
H 0.2 -0.3 -1.5
H -2.0 0.4 -1.5

Bond lengths, start to saddle to product (Å; atoms in order): N1–H10 1.01, 1.05, 4.90; C2–O3 1.48, 2.67, 4.49; O3–H10 2.52, 1.84, 0.96